Easiest reactions found, calculated (gas phase, no zero-point energy; relative to separate molecules; machine-learned potential, ±0.03 eV)

C=C(C)/C=C/CCl.O=CO
1. CC(C)=CC(CCl)OC=O; barrier 1.58 eV   energy change -0.54 eV
2. CC1=C[C@@H](CCl)[C@H](O)OC1; barrier 1.69 eV   energy change -0.45 eV
3. C=C(/C=C/CCl)CC(O)O; barrier 1.83 eV   energy change +0.02 eV
4. CC(C)=CC(CCl)C(=O)O; barrier 1.86 eV   energy change -1.10 eV
5. C/C(=C/CCCl)CC(=O)O; barrier 1.87 eV   energy change -1.11 eV

NC/C=C\CCl.O=CO
1. N/C=C/C(CCl)C(O)O; barrier 1.75 eV   energy change -0.44 eV
2. NCC(/C=C/Cl)C(O)O; barrier 1.90 eV   energy change -0.30 eV

CS(=O)/C=C/CCl.O=CO
1. C[S+]1[CH-]C(CCl)OC(O)O1; barrier 1.71 eV   energy change +1.04 eV
2. CS(=O)C(/C=C\Cl)C(O)O; barrier 1.82 eV   energy change -0.19 eV
3. CS(=O)C(/C=C\Cl)OCO; barrier 2.43 eV   energy change +0.50 eV
4. C[S+](O)[CH-]C(CCl)C(=O)O; barrier 2.50 eV   energy change -0.14 eV
5. C[S+]([CH-]CCCl)OC(=O)O; barrier 2.52 eV   energy change -0.47 eV

O=C(O)C/C=C/CCl.O=CO
1. O=C(C/C=C/CCl)OC(O)O; barrier 0.60 eV   energy change 0.00 eV

ClC/C=C\c1ccccc1.O=CO
1. O=COC(CCCl)c1ccccc1; barrier 1.63 eV   energy change -0.67 eV
2. O=COC(CCl)Cc1ccccc1; barrier 1.66 eV   energy change -0.70 eV

NC/C=C/CCl.O=CO
1. NCC(CCCl)OC=O; barrier 1.41 eV   energy change -0.76 eV
2. NCCC(CCl)OC=O; barrier 1.55 eV   energy change -0.73 eV
3. OC(O)NC/C=C/CCl; barrier 1.58 eV   energy change -0.04 eV
4. NCC(/C=C/Cl)C(O)O; barrier 1.83 eV   energy change -0.23 eV
5. NCC(/C=C/Cl)OCO; barrier 2.43 eV   energy change +0.47 eV